Isomers, calculated energies in kcal/mol (gas phase, electronic energies; best shapes found; ±0.4 kcal/mol)

CC/C(C)=N/[SiH3]  0.0
CCC/C=N\[SiH3]  6.4
C/C=C/CN[SiH3]  7.5
C/C=C\CN[SiH3]  9.0
CCC1CN1[SiH3]  17.8
CCC(C)N=[SiH2]  24.3
CCCCN=[SiH2]  27.6
CC[C@H]1N[C@@H]1[SiH3]  29.6
C=[N+]([SiH3])[CH-]CC  41.1

---

CC1C=C(O)OCC1  0.0
CC(C=C=O)CCO  14.7
C[C@H]1/C(=C\O)[C@@H]1CO  37.2
CC(C#CO)CCO  43.3
C[C@H]1CCO[C@H]1[C]O  52.3